Lowest calculated barriers found (electronic energies, gas phase; reactants and products apart; closed-shell steps only)

From C[Si](C)(C)C=N.[SiH4]

| product | barrier (kcal/mol) | reaction energy (kcal/mol) |
|---|---|---|
| C[Si](C)(C)/C=N\[SiH3].[H][H] | 41.6 ± 0.5 | +0.5 ± 0.5 |
| C[Si](C)(C)C(N)[SiH3] | 42.5 ± 0.5 | -27.3 ± 0.5 |
| C[Si](C)(C)C(=N)[SiH3].[H][H] | 73.7 ± 0.5 | +6.3 ± 0.5 |

* * *

From CS.N#Cc1ccc(C=N)cc1

| product | barrier (kcal/mol) | reaction energy (kcal/mol) |
|---|---|---|
| CSC(N)c1ccc(C#N)cc1 | 30.9 ± 2.2 | -17.3 ± 0.8 |
| CS[C@]1(C#N)C=C[C@@H](C=N)C=C1 | 54.4 ± 0.9 | +20.1 ± 0.8 |
| CSC1CC(C=N)=CC=C1C#N | 60.1 ± 2.2 | +7.2 ± 0.8 |
| CSC1(C=N)C=CC(C#N)=CC1 | 60.8 ± 2.2 | +14.8 ± 0.8 |

* * *

From COC1OC(=O)S1

| product | barrier (kcal/mol) | reaction energy (kcal/mol) |
|---|---|---|
| COC=O.O=C=S | 20.8 ± 0.5 | -18.6 ± 0.5 |
| COC=S.O=C=O | 23.1 ± 0.5 | -15.8 ± 0.5 |

* * *

From C#C/C(=C/Cl)CCCC

| product | barrier (kcal/mol) | reaction energy (kcal/mol) |
|---|---|---|
| C#C[C@@]1(CCl)C[C@@H]1CC | 77.5 ± 2.1 | +7.4 ± 0.6 |

* * *

From CO/C=C(/C)C(C)(F)Br

| product | barrier (kcal/mol) | reaction energy (kcal/mol) |
|---|---|---|
| C=C(Br)/C(C)=C\OC.F | 60.2 ± 0.6 | +15.3 ± 0.6 |
| C=[O+][CH-][C@@H](C)[C@](C)(F)Br | 85.7 ± 2.1 | +48.7 ± 0.6 |

* * *

From O=C=CC1=NN1

| product | barrier (kcal/mol) | reaction energy (kcal/mol) |
|---|---|---|
| O=C1C=C=NN1 | 29.7 ± 0.5 | +8.1 ± 2.1 |
| N=C=NC=C=O | 30.7 ± 2.0 | -36.7 ± 0.4 |
| O=CC=C1N=N1 | 57.6 ± 0.4 | +1.1 ± 0.4 |